Calculated reactions (gas phase, electronic energies; relative to separate molecules; closed-shell steps only; from a machine-learned potential)

From C#CCC(=S)Br.CCSCNN

| product | barrier (kJ/mol) |
|---|---|
| C#CCC(S)(Br)CCSCNN | 287 ± 4 |

From C1=C[C@H]2C[C@@H]1S2

| product | barrier (kJ/mol) |
|---|---|
| C1=C[C@@H]2S[C@@H]2C1 | 84 ± 9 |

From CSN1CC1[N+](=O)[O-]

| product | barrier (kJ/mol) |
|---|---|
| CS/N=C/CON=O | 189 ± 9 |
| CS/N=C/C=[N+](/[O-])O | 202 ± 9 |
| CSN1CC1ON=O | 259 ± 2 |
| CSN1C/C1=[N+](/[O-])O | 272 ± 2 |

From C#CC1CN1C(=O)O

| product | barrier (kJ/mol) |
|---|---|
| OC1=NCC=C=CO1 | 153 ± 2 |
| C#CC1CN=C(O)O1 | 189 ± 2 |
| C=C=CN=C.O=C=O | 229 ± 2 |
| O=C=NCC=C=CO | 246 ± 2 |
| O=C(O)N1C=C=CC1 | 264 ± 3 |
| C#CC(=C)N=C(O)O | 264 ± 9 |
| C=C1OC(=O)N2CC12 | 272 ± 2 |

From CC(N)C#COC=O

| product | barrier (kJ/mol) |
|---|---|
| C/C(N)=C/[C]OC=O | 233 ± 2 |
| CC(N)C#CO.[C-]#[O+] | 234 ± 2 |
| C=O.CC(N)=C=C=O | 299 ± 2 |
| CC(=C=CN)OC=O | 317 ± 9 |

From NS[C@@]12C[C@@H](O1)[Si@H](F)N2

| product | barrier (kJ/mol) |
|---|---|
| C=C[SiH](F)NC(=O)SN | 202 ± 3 |
| NSC1=C[C@H]([Si@@H](N)F)O1 | 217 ± 3 |

From Nc1ccc(N2CC2)cc1

| product | barrier (kJ/mol) |
|---|---|
| NC1=CC2CCN=C2C=C1 | 215 ± 9 |
| C=C/N=C1/C=CC(N)=CC1 | 265 ± 3 |
| N=C1C=CC(N2CC2)=CC1 | 339 ± 3 |
| N[C@H]1C=C[C@@]2(C=C1)[C@@H]1CN12 | 409 ± 3 |
| N=C1C=CC(N2CC2)C=C1 | 445 ± 3 |

From C[C@@H]1CCCC(=S)[C@H](C#N)C1

| product | barrier (kJ/mol) |
|---|---|
| CC1CCCC(S)=C(C#N)C1 | 237 ± 3 |
| C[C@@H]1CCCC(=S)[C@@]2(C=N2)C1 | 298 ± 9 |
| CC1CCCc2sncc2C1 | 308 ± 3 |

From C/C=C/NNCCC

| product | barrier (kJ/mol) |
|---|---|
| CCC=N.CCC=N | 183 ± 3 |
| CC/C=N/NCCC | 246 ± 3 |

From CC1(S)C(=O)N1F

| product | barrier (kJ/mol) |
|---|---|
| CC(=S)/C(O)=N/F | 15 ± 2 |
| C/C(S)=N/C(=O)F | 27 ± 2 |
| CC(=[SH+])/C([O-])=N/F | 29 ± 2 |
| C/C(S)=N\C(=O)F | 30 ± 2 |

From C=C(Cl)C1C=C1N

| product | barrier (kJ/mol) |
|---|---|
| C=C(Cl)/C=C/[C]N | 94 ± 2 |
| C=C(Cl)/C=C\[C]N | 121 ± 2 |
| C=CCl.N=C1C=C1 | 311 ± 2 |
| C=C(Cl)CC=C=N | 319 ± 2 |

From CC(=O)N1CC1c1ccc(C)cc1

| product | barrier (kJ/mol) |
|---|---|
| C=C(/N=C(/C)O)c1ccc(C)cc1 | 242 ± 4 |